Dissociation, calculated reaction energy and barrier (gas phase, no zero-point energy; products in contact)

(reaction energy, barrier; kcal/mol)
CC[C@](Cl)(C=O)N[C@@H](C)O | CC/C(C=O)=[NH+]\C(C)O.[Cl-] | 7.7 ± 0.7 | 16.6 ± 0.7
COC(OC)C(C)(N)Cl | COC(OC)C(C)=[NH2+].[Cl-] | 8.9 ± 0.6 | 23.2 ± 0.6
C=C(C)C(Cl)N(N)O | C=C(C)C(Cl)N=[NH2+].[OH-] | 26.3 ± 0.6 | 40.0 ± 0.6
ONC1=C=NCCC1 | N=C1C#[N+]CCC1.[OH-] | 18.8 ± 2.1 | 22.8 ± 2.1
N/C=C\CBr | C=CC=[NH2+].[Br-] | 12.3 ± 0.4 | 15.1 ± 0.4